Computed reactions and their energies (gas phase, no zero-point energy; relative to separate molecules; products apart, ions in contact; closed-shell steps only; machine-learned potential)

From C=CC(N=O)C(=N)O
- C=C/C=N/O.N=C=O: ΔE -17.4 ± 0.6 kcal/mol  (loss of isocyanic acid)
- C=CC(N=O)C(N)=O: ΔE -12.6 ± 0.6 kcal/mol  ([1,3] hydrogen shift)
- C=C/C=N\O.N#CO: ΔE 8.0 ± 0.6 kcal/mol
- C/C=C/N=O.N=C=O: ΔE -4.2 ± 0.6 kcal/mol  (loss of isocyanic acid)
- C=C=CC(=N)O.N=O: ΔE 34.0 ± 0.6 kcal/mol
- C/C=C/N=O.N#CO: ΔE 20.4 ± 0.6 kcal/mol

From C#CC(C)(O)N1CC1
- C#CC(C)=O.C1CN1: ΔE 12.2 ± 0.6 kcal/mol
- C1=NC1.C=C=C(C)O: ΔE 27.8 ± 0.6 kcal/mol
- C#C.CC(=O)N1CC1: ΔE 4.5 ± 0.6 kcal/mol  (loss of acetylene)
- C#CC(=C)N1CC1.O: ΔE 14.0 ± 0.6 kcal/mol  (loss of water)
- C=C1OC1(C)N1CC1: ΔE -1.1 ± 0.6 kcal/mol
- C.C#CC(=O)N1CC1: ΔE 8.4 ± 0.6 kcal/mol  (loss of methane)

From CC/C=C1/COC1C
- C=C/C(=C\CC)CO: ΔE -10.2 ± 0.3 kcal/mol
- C.C/C=C\C1=COC1: ΔE 21.1 ± 0.3 kcal/mol  (loss of methane)

From CC(S)Br.O/N=C1/CC1S
- CC([S-])Br.O/N=C/CC=[SH+]: ΔE 23.7 ± 2.1 kcal/mol

From C=C(C)/C=C/Br.NCOC=O
- CC1=C[C@@H](Br)O[C@@H](OCN)C1: ΔE -14.8 ± 0.8 kcal/mol  ([4+2] cycloaddition)

From C=C1COC2([BH2-][SH+]2)C(=O)O1
- C=C1COC2([BH2-]S2)C(=[OH+])O1: ΔE 8.7 ± 0.7 kcal/mol  ([1,4] hydrogen shift)
- C=C1COC2(BS2)C(=O)O1.[H][H]: ΔE 15.6 ± 0.7 kcal/mol  (loss of hydrogen)
- C=C1C[OH+]C2([BH2-]S2)C(=O)O1: ΔE 30.7 ± 0.7 kcal/mol  (hydrogen shift)
- C=C(O)COC1(C#[O+])[BH2-]S1: ΔE 24.3 ± 0.7 kcal/mol
- O=C1COC2([BH2-][SH+]2)C(=O)C1: ΔE -8.4 ± 0.7 kcal/mol  ([1,3] shift of a group)
- C#CCOC1(C(=O)O)[BH2-][SH+]1: ΔE 24.1 ± 0.7 kcal/mol

From N=C(S)/C=C\N
- N/C=C\C(N)=S: ΔE -12.0 ± 0.4 kcal/mol  ([1,3] hydrogen shift)
- N=C/C=C(\N)S: ΔE 3.2 ± 0.4 kcal/mol  ([1,5] hydrogen shift)
- N=C=CC=N.S: ΔE 36.0 ± 0.4 kcal/mol  (loss of hydrogen sulfide)

From N#CC/C(O)=C\C=O
- N#C/C=C(O)/C=C\O: ΔE -2.0 ± 0.6 kcal/mol  ([1,5] hydrogen shift)
- N#C/C=C(O)\C=C/O: ΔE 0.7 ± 0.6 kcal/mol  ([1,5] hydrogen shift)
- N#CCC(=O)CC=O: ΔE -4.8 ± 0.6 kcal/mol  ([1,3] hydrogen shift)
- N#CCC(O)=C=CO: ΔE 25.9 ± 0.6 kcal/mol  ([1,3] hydrogen shift)
- N#CCC(=O)/C=C/O: ΔE -2.2 ± 0.6 kcal/mol  ([1,5] hydrogen shift)